Calculated reaction energies (gas phase, no zero-point energy; products in contact; ±0.6 kcal/mol)

{
  "reactant": "CSCOP(=O)([O-])O",
  "reactions_kcal_mol": [
    {
      "product": "CSCO.O=P(=O)[O-]",
      "reaction_energy": 19.1
    },
    {
      "product": "[O-]P1(O)(O)CSCO1",
      "reaction_energy": 37.8
    },
    {
      "product": "COP(=O)(O)OC[S-]",
      "reaction_energy": 14.0,
      "type": "[1,5] shift of a group"
    }
  ]
}